Computed reactions and their energies (gas phase, no zero-point energy; ±0.6 kcal/mol)

CC[CH2:1]/C(=C\C=[O:2])CBr → CC/[CH:1]=C(\C=C/[OH:2])CBr ([1,5] hydrogen shift): broken C1–H3; formed O2–H3; energy change 5.8 kcal/mol

C[CH2:1]C/[C:2](=C\C=[O:3])CBr → C[C@@H:1]1C[C@@:2]1(/C=C\[OH:3])CBr (rearrangement): broken C1–H4; formed C1–C2, O3–H4; energy change 14.2 kcal/mol

CCC/C(=C\C=[O:1])[CH2:2]Br → CCCC(/C=C\[OH:1])=[CH:2]\Br ([1,5] hydrogen shift): broken C2–H3; formed O1–H3; energy change 7.4 kcal/mol

CC[CH2:1]/[C:2](=C\C=[O:3])CBr → CC[C@H:1]1[C@@H:2](CBr)C=C[O:3]1 (rearrangement): broken C1–H4; formed C1–O3, C2–H4; energy change 0.2 kcal/mol

C[CH2:1][CH2:2]/C(=C\C=[O:3])CBr → C[CH2:1][O:3]/C=C\C(CBr)=[CH2:2] ([1,5] shift of a group): broken C1–C2; formed C1–O3; energy change 15.3 kcal/mol

CC[CH2:1]/C(CBr)=[CH:2]\[CH:3]=[O:4] → CC/[CH:1]=C(/CBr)[CH:2]1[CH2:3][O:4]1 (rearrangement): broken C1–H5; formed C2–O4, C3–H5; energy change 23.6 kcal/mol